Loss of hydrogen sulfide, calculated barrier and reaction energy (electronic energies, gas phase; products apart; closed-shell steps only; from a machine-learned potential)

(barrier, reaction energy; kcal/mol)
- O=C1NC(S)C=NO1 → O=c1nccno1.S: 53 ± 2, 23 ± 1
- NC(=O)CCS → C=CC(N)=O.S: 70 ± 1, 22 ± 1
- CP(C)CCS → C=CP(C)C.S: 71 ± 1, 21 ± 1
- CC(S)NO → C/C=N/O.S: 50 ± 1, 8 ± 1
- C/N=C\[C@@](O)(S)[C@@H](C)Cl → C/N=C\C(=O)C(C)Cl.S: 49 ± 1, 10 ± 1
- C=C=C(Cl)C(S)OC → C#C/C(Cl)=C\OC.S: 63 ± 1, 19 ± 1